Calculated reactions, lowest barriers found (electronic energies, gas phase; products apart; ±3 kJ/mol)

Reactions of NC(=O)C1NC(=O)NC1=O
* N=C(O)C1NC(=O)NC1=O, Ea = 223 kJ/mol, ΔE = +70 kJ/mol  ([1,3] hydrogen shift)
* [NH2+]=C(O)C1NC(=O)N=C1[O-], Ea = 229 kJ/mol, ΔE = +161 kJ/mol  ([1,5] hydrogen shift)
* O=C1N[C@@H]2C(=O)N[C@]2(O)N1, Ea = 230 kJ/mol, ΔE = +131 kJ/mol
* NC(=O)C1N=C(O)NC1=O, Ea = 252 kJ/mol, ΔE = +83 kJ/mol  ([1,3] hydrogen shift)
* N/C(O)=C1\NC(=O)NC1=O, Ea = 255 kJ/mol, ΔE = +53 kJ/mol  ([1,3] hydrogen shift)
* NC(=O)C1NC(O)=NC1=O, Ea = 257 kJ/mol, ΔE = +65 kJ/mol  ([1,3] hydrogen shift)
* NC(=O)C1NC(=O)N=C1O, Ea = 257 kJ/mol, ΔE = +80 kJ/mol  ([1,3] hydrogen shift)
* N=C=O.O=C1NC([O-])=C[NH2+]1, Ea = 282 kJ/mol, ΔE = +299 kJ/mol  (loss of isocyanic acid)
* NC(=O)C(N=C=O)C(N)=O, Ea = 332 kJ/mol, ΔE = +59 kJ/mol
* NC(=O)c1[nH]c(=O)[nH]c1O, Ea = 339 kJ/mol, ΔE = +58 kJ/mol  ([1,3] hydrogen shift)
* NC(=O)C(N)C(=O)N=C=O, Ea = 367 kJ/mol, ΔE = +102 kJ/mol
* NC(=O)CNC(=O)N=C=O, Ea = 463 kJ/mol, ΔE = +68 kJ/mol